Loss of ethylene: 6 computed examples (gas phase, electronic energies; products apart; closed-shell steps only; machine-learned potential)

reaction energy, barrier in kcal/mol
C=C(C(C)CC)N(N)CC>>C=C.CCC(C)/C(C)=N\N  +11.5 ± 0.7  54.4 ± 0.7
CCCC1=NC1=N>>C=C.C=C1NC1=N  +36.8 ± 0.5  60.5 ± 0.5
CCO/N=C(\F)C(=O)N=O>>C=C.O=NC(=O)C(F)N=O  +41.0 ± 2.1  64.6 ± 2.1
CCC(O)/C=C(\C)F>>C=C.CC(F)/C=C/O  +25.7 ± 0.6  65.1 ± 0.6
C/C=C(\C)C(C)OCC>>C/C=C(\C)C(C)O.C=C  +18.8 ± 0.4  73.6 ± 0.4
C=C[C@@H](O)/C(C)=C/[C@@H](C)S>>C/C(C=O)=C\C(C)S.C=C  +12.9 ± 0.7  92.0 ± 0.7